Easiest reactions found, calculated (electronic energies, gas phase; products apart; closed-shell steps only)

reaction, barrier, reaction energy (kJ/mol)
CP(C)CCO >> C=CP(C)C.O  279 ± 2  52 ± 2
CP(C)CCO >> C=C.CP(C)O  329 ± 2  26 ± 2
CP(C)CCO >> C.CP1CCO1  350 ± 2  47 ± 2
CP(C)CCO >> C=O.CP(C)C  386 ± 2  75 ± 2
CP(C)CCO >> CCOP(C)C  411 ± 2  -41 ± 2
CP(C)CCO >> CP1CCC1.O  413 ± 9  52 ± 2
CC(O)S >> CC=S.O  177 ± 1  56 ± 1
CC(O)S >> CC=O.S  201 ± 1  49 ± 1
CC(O)S >> C=CO.S  258 ± 1  88 ± 1
CC(O)S >> C=CS.O  300 ± 1  67 ± 1
CC(O)S >> CC(O)=S.[H][H]  313 ± 1  76 ± 1
CC(O)S >> C[CH-][SH+]O  340 ± 1  201 ± 1
CC(O)S >> C.OC=S  367 ± 8  35 ± 1
CC(O)S >> CC(=O)S.[H][H]  371 ± 1  68 ± 1
C#CCC(O)CC#N >> C=C=C.N#CCC=O  195 ± 2  82 ± 2
C#CCC(O)CC#N >> C#CCC=O.C=C=N  224 ± 2  183 ± 2
C#CCC(O)CC#N >> C#C/C=C/CC#N.O  291 ± 2  58 ± 2
C#CCC(O)CC#N >> C=C1CC(CC#N)O1  323 ± 3  -29 ± 2
CC(O)C(C)(C)C >> C=CC(C)(C)C.O  286 ± 1  60 ± 1
CC(O)C(C)(C)C >> CC(=O)C(C)(C)C.[H][H]  362 ± 1  86 ± 1
CC(O)C(C)(C)C >> C.CC(C)(C)C=O  371 ± 1  41 ± 1
CC(O)C(C)(C)C >> CC(C)C.CC=O  373 ± 1  58 ± 1
CC(O)C(C)(C)C >> CC1CC1(C)C.O  416 ± 1  83 ± 1
CC(O)C(C)(C)C >> CC(C)(C)CCO  422 ± 1  16 ± 1
CC(O)C(C)(C)C >> CC(C)(C)CC=O.[H][H]  464 ± 1  113 ± 1
C#CCCC(O)c1ccc(N)cc1 >> C=C1CCC(c2ccc(N)cc2)O1  246 ± 4  -111 ± 4
C#CCCC(O)c1ccc(N)cc1 >> C#CCC.Nc1ccc(C=O)cc1  377 ± 4  41 ± 4
C#CCC(O)CN >> C=C=C.NCC=O  197 ± 2  69 ± 2
C#CCC(O)CN >> C=C=C.N/C=C/O  266 ± 2  107 ± 2
C#CCC(O)CN >> C#C/C=C/CN.O  300 ± 2  59 ± 2
C#CCC(O)CN >> C#CC/C=C/N.O  319 ± 2  50 ± 2
C#CCC(O)CN >> C=C1CC(CN)O1  346 ± 2  -33 ± 2
C#CCC(O)CN >> C#CC.NCC=O  378 ± 2  63 ± 2
CC(O)c1cccs1 >> C=Cc1cccs1.O  288 ± 2  46 ± 2
CC(O)c1cccs1 >> C[C@@H]1O[C@@]12CC=CS2  307 ± 2  120 ± 2
CC(O)c1cccs1 >> C[C@@H]1O[C@]12CC=CS2  308 ± 2  121 ± 2
CC(O)c1cccs1 >> CC=O.c1ccsc1  340 ± 2  60 ± 2
CC(O)c1cccs1 >> C[C@@H]1O[C@@]12C=CCS2  356 ± 2  118 ± 2
CC(O)c1cccs1 >> O[C@@H]1C[C@@]12C=CCS2  373 ± 2  127 ± 2
CC(C)C(O)CF >> C=C(O)C(C)C.F  282 ± 2  33 ± 2
CC(C)C(O)CF >> CC(C)CC=O.F  300 ± 2  12 ± 2
CC(C)C(O)CF >> CC(C)C(F)CO  310 ± 2  -3 ± 2
CC(C)C(O)CF >> CC(C)/C=C\F.O  315 ± 2  58 ± 2
CC(C)C(O)CF >> CC(C)/C=C/F.O  317 ± 2  60 ± 2
CC(C)C(O)CF >> CCC.O=CCF  390 ± 2  80 ± 2
CC(C)C(O)CF >> C[C@@H]1CC[C@@H]1O.F  422 ± 2  73 ± 2